Calculated reactions, lowest barriers found (gas phase, electronic energies; reactants and products apart; closed-shell steps only)

Reactant: CC[C@@H](CCl)[C@H](C)CC
Product: C=C(CC)C(C)CC.Cl
Barrier: 57.0 ± 0.6 kcal/mol
Reaction energy: 15.5 ± 0.6 kcal/mol


Reactant: CC1C=C(Cl)N1
Product: C/C=C/C(=N)Cl
Barrier: 25.9 ± 0.4 kcal/mol
Reaction energy: -24.2 ± 0.4 kcal/mol

Reactant: CC1C=C(Cl)N1
Product: CC1=[NH+][C-](Cl)C1
Barrier: 56.4 ± 0.4 kcal/mol
Reaction energy: 29.8 ± 0.4 kcal/mol

Reactant: CC1C=C(Cl)N1
Product: C/C=C/C#N.Cl
Barrier: 80.6 ± 0.5 kcal/mol
Reaction energy: -19.1 ± 0.4 kcal/mol


Reactant: C=C(N)c1ccns1
Product: NC1=C2SN=CC2C1
Barrier: 59.7 ± 0.6 kcal/mol
Reaction energy: 39.5 ± 0.6 kcal/mol

Reactant: C=C(N)c1ccns1
Product: C=C(N)c1c[c-][nH+]s1
Barrier: 82.6 ± 0.6 kcal/mol
Reaction energy: 43.4 ± 0.6 kcal/mol

Reactant: C=C(N)c1ccns1
Product: C=C([NH-])C1C=CN=[S+]1
Barrier: 89.5 ± 2.1 kcal/mol
Reaction energy: 63.3 ± 2.1 kcal/mol


Reactant: CBC=C(O)O.O=C1S/C1=N/S
Product: CB(C=C(O)O)S/C(C=O)=N/S
Barrier: 8.0 ± 0.8 kcal/mol
Reaction energy: -51.6 ± 0.8 kcal/mol


Reactant: C[C@@H]([C@@H](N)F)N(C)C
Product: C/C(=C/N)N(C)C.F
Barrier: 44.0 ± 0.6 kcal/mol
Reaction energy: 14.4 ± 0.6 kcal/mol

Reactant: C[C@@H]([C@@H](N)F)N(C)C
Product: C=CC(N)F.CNC
Barrier: 71.0 ± 0.6 kcal/mol
Reaction energy: 22.0 ± 0.6 kcal/mol

Reactant: C[C@@H]([C@@H](N)F)N(C)C
Product: C/C(=C\F)N(C)C.N
Barrier: 82.0 ± 0.6 kcal/mol
Reaction energy: 21.4 ± 0.6 kcal/mol

Reactant: C[C@@H]([C@@H](N)F)N(C)C
Product: C[C@@H](N)[C@@H](F)N(C)C
Barrier: 108.8 ± 0.6 kcal/mol
Reaction energy: -0.9 ± 0.6 kcal/mol


Reactant: CC1CC=C1CCO
Product: C=C/C(=C/C)CCO
Barrier: 36.4 ± 0.3 kcal/mol
Reaction energy: -9.0 ± 0.3 kcal/mol

Reactant: CC1CC=C1CCO
Product: C=C1CCC1C.C=O
Barrier: 45.0 ± 0.4 kcal/mol
Reaction energy: 19.3 ± 0.3 kcal/mol

Reactant: CC1CC=C1CCO
Product: C=O.CC1=CCC1C
Barrier: 93.2 ± 0.4 kcal/mol
Reaction energy: 19.1 ± 0.3 kcal/mol

Reactant: CC1CC=C1CCO
Product: C.OCCC1=CC=C1
Barrier: 100.0 ± 2.0 kcal/mol
Reaction energy: 58.3 ± 0.3 kcal/mol


Reactant: NCOC(=O)F.SCC1C=NO1
Product: NCOC(O)(F)N1C=C(CS)O1
Barrier: 46.1 ± 0.8 kcal/mol
Reaction energy: 11.4 ± 0.8 kcal/mol


Reactant: C=NNSCC.CC(=O)[SiH2]N
Product: CCS/N=N\CC(C)(O)[SiH2]N
Barrier: 35.9 ± 0.8 kcal/mol
Reaction energy: -20.4 ± 0.8 kcal/mol

Reactant: C=NNSCC.CC(=O)[SiH2]N
Product: CCSNNCO/C(C)=[SiH]\N
Barrier: 48.4 ± 0.8 kcal/mol
Reaction energy: 20.9 ± 0.8 kcal/mol